Lowest calculated barriers found (gas phase, no zero-point energy; machine-learned potential, ±0.03 eV)

# C/N=C(N)/C(SC)=C(/C)O
* CN/C(N)=C(/SC)C(C)=O, ΔE -0.18 eV, activation energy 0.06 eV  ([1,5] hydrogen shift)